Calculated reactions, lowest barriers found (gas phase, no zero-point energy; products apart; closed-shell steps only)

Reactions of C=C=C1N=NC(C)S1
  C=C1S/C1=N\N=C\C   barrier 46.5 ± 2.1 kcal/mol, ΔE = 9.4 ± 0.6 kcal/mol  ([1,5] shift of a group)
  C=C/N=N\C(=S)C=C   barrier 67.5 ± 0.6 kcal/mol, ΔE = 11.0 ± 0.6 kcal/mol
  C=Cc1nnc(C)s1   barrier 68.1 ± 0.6 kcal/mol, ΔE = -41.6 ± 0.6 kcal/mol  ([1,5] hydrogen shift)


Reactions of C=C(O)C/N=C(\C)[SiH3]
  CC(=O)C/N=C(\C)[SiH3]   barrier 62.0 ± 0.6 kcal/mol, ΔE = -9.1 ± 0.6 kcal/mol  ([1,3] hydrogen shift)
  C=CO.C=NC(=C)[SiH3]   barrier 65.0 ± 0.6 kcal/mol, ΔE = 27.7 ± 0.6 kcal/mol
  C=C=C/N=C(\C)[SiH3].O   barrier 80.3 ± 0.6 kcal/mol, ΔE = 30.0 ± 0.6 kcal/mol  (loss of water)


Reactions of Cc1cc[nH]c1C=N
  CC1=CC=N/C1=C\N   barrier 26.1 ± 0.6 kcal/mol, ΔE = 6.8 ± 0.6 kcal/mol  (hydrogen shift)
  CC1=CCN=C1C=N   barrier 52.2 ± 0.6 kcal/mol, ΔE = 18.7 ± 0.6 kcal/mol  ([1,5] hydrogen shift)
  CC1=CC=NC1C=N   barrier 53.8 ± 0.6 kcal/mol, ΔE = 21.3 ± 0.6 kcal/mol  ([1,5] hydrogen shift)
  C=c1cc[nH]/c1=C/N   barrier 55.4 ± 0.6 kcal/mol, ΔE = 24.4 ± 0.6 kcal/mol  ([1,5] hydrogen shift)


Reactions of COCCP(C)(C)=O
  COCC=P(C)(C)O   barrier 56.6 ± 0.6 kcal/mol, ΔE = 34.7 ± 0.6 kcal/mol  ([1,3] hydrogen shift)
  C=P(C)(O)CCOC   barrier 60.2 ± 0.6 kcal/mol, ΔE = 38.0 ± 0.6 kcal/mol  ([1,3] hydrogen shift)
  CP1(C)(O)CCOC1   barrier 62.9 ± 0.6 kcal/mol, ΔE = 35.6 ± 0.6 kcal/mol
  COC1CP1(C)(C)O   barrier 68.7 ± 0.6 kcal/mol, ΔE = 60.2 ± 0.6 kcal/mol
  COP1(C)(C)CCO1   barrier 83.7 ± 0.6 kcal/mol, ΔE = 26.3 ± 0.6 kcal/mol
  C=O.CCP(C)(C)=O   barrier 88.3 ± 2.1 kcal/mol, ΔE = 9.7 ± 0.6 kcal/mol  (loss of formaldehyde)
  C.C=[P+]([O-])CCOC   barrier 95.5 ± 0.6 kcal/mol, ΔE = 44.6 ± 0.6 kcal/mol  (loss of methane)
  C=COC.C[PH](C)=O   barrier 100.9 ± 0.6 kcal/mol, ΔE = 30.2 ± 0.6 kcal/mol


Reactions of CS(=O)CP(C)(C)=O
  [CH2-][S+](C)OP(C)(C)=O   barrier 42.8 ± 0.6 kcal/mol, ΔE = 4.8 ± 0.6 kcal/mol  ([1,3] shift of a group)
  C[S+](O)C=P(C)(C)[O-]   barrier 46.0 ± 0.6 kcal/mol, ΔE = 20.6 ± 0.6 kcal/mol  ([1,3] hydrogen shift)
  CS(=O)C=P(C)(C)O   barrier 50.3 ± 0.6 kcal/mol, ΔE = 21.2 ± 0.6 kcal/mol  ([1,3] hydrogen shift)
  [CH2-][S+](O)CP(C)(C)=O   barrier 52.2 ± 0.6 kcal/mol, ΔE = 28.7 ± 0.6 kcal/mol  ([1,3] hydrogen shift)
  [CH2-][S+]1CP(C)(C)(O)O1   barrier 53.2 ± 0.6 kcal/mol, ΔE = 43.8 ± 0.6 kcal/mol
  CP1(C)(O)CS(=O)C1   barrier 53.7 ± 0.6 kcal/mol, ΔE = 41.2 ± 0.6 kcal/mol
  C=P(C)(O)CS(C)=O   barrier 58.1 ± 0.6 kcal/mol, ΔE = 35.4 ± 0.6 kcal/mol  ([1,3] hydrogen shift)


Reactions of CC1(N)OC(=S)O1
  CC(N)=O.O=C=S   barrier 12.6 ± 0.5 kcal/mol, ΔE = -30.1 ± 0.5 kcal/mol  (retro-[2+2] cycloaddition)